Calculated relative energies of isomers, kcal/mol (gas phase, no zero-point energy; best shapes found; from a machine-learned potential, ±0.6 kcal/mol)

C=C(C)[SiH](Cl)CS  0.0
C=C(C)[SiH](S)CCl  14.1
CC1(C)S[SiH]1CCl  19.7

CC(C)[C@H]1CCN[C@H](Br)O1  0.0
C[C@H]1O[C@@H](Br)NCC1(C)C  4.9
CC(C)C(C)O/C=N\CBr  14.6
C=N[C@H](Br)O[C@H](C)C(C)C  22.5

C#CC1=C(C(=C)C)OC1=O  0.0
C#CC(=C=O)CC(C)=C=O  3.4
C#CC12CC(C)=C1OC2=O  43.5

CO[C@@H]1CC(F)=N[C@H]1Br  0.0
CO[C@H]1C=N[C@](F)(Br)C1  5.4
CO[C@@H]1CC(Br)=N[C@@H]1F  5.7

CB(C#N)OC1(N)CCC1  0.0
CNC1(OBC#N)CCC1  19.3
C[BH-](C#N)[O+]1NC12CCC2  88.4

O=C1CSCC1F  0.0
OC1C=C(F)CS1  7.6
F[C@H]1CS[C@@H]2O[C@H]12  20.3